Lowest calculated barriers found (gas phase, electronic energies; products apart; closed-shell steps only; ±0.6 kcal/mol)

C=NOC(CO)C(N)=O
  C=NOC(CO)C(=N)O   barrier 48 kcal/mol   reaction energy 14 kcal/mol  ([1,3] hydrogen shift)
  N=C1OCNOC1CO   barrier 59 kcal/mol   reaction energy 17 kcal/mol
  C#N.NC(=O)C(O)CO   barrier 60 kcal/mol   reaction energy -27 kcal/mol  (loss of hydrogen cyanide)
  NC(=O)C1COCNO1   barrier 62 kcal/mol   reaction energy -1 kcal/mol
  C=NO/C(CO)=C(\N)O   barrier 71 kcal/mol   reaction energy 25 kcal/mol  ([1,3] hydrogen shift)
  C=NOCCO.N=C=O   barrier 93 kcal/mol   reaction energy 19 kcal/mol  (loss of isocyanic acid)

OCC1CC[C+]1CF
  [OH2+]CC1CC/C1=C\F   barrier 6 kcal/mol   reaction energy -6 kcal/mol  ([1,5] hydrogen shift)